Computed reactions, easiest found (gas phase, electronic energies; relative to the pair in contact; products in contact; ±0.5 kcal/mol)

Reactions of O=[N+]=O.OC1CO1
→ O=[N+]([O-])COC=[OH+]: reaction energy -54 kcal/mol; Ea = 17 kcal/mol
→ C1=[O+]C1.O=[N+]([O-])O: reaction energy 13 kcal/mol; Ea = 20 kcal/mol
→ O=CC=[OH+].O=[NH+][O-]: reaction energy -16 kcal/mol; Ea = 21 kcal/mol
→ O=[N+]1OCC(O)O1: reaction energy -28 kcal/mol; Ea = 27 kcal/mol